Calculated reaction energies (gas phase, electronic energies; reactants and products apart; closed-shell steps only; ±2 kJ/mol)

product, reaction energy (kJ/mol)

Reactions of CCNC1(C)ON1CS
CCN/C(C)=[N+](\[O-])CS	-47
CC/[NH+]=C(\C)O[N-]CS	47
CCNC(C)(O)/N=C/S	-197
C=NC(C)(NCC)OS	-87

Reactions of C=C1OC1CC.N/C(Br)=C/Cl
CC[C@H]1O[C@]1(C)[C@H](Cl)C(=N)Br	-173
CC[C@H]1O[C@@H]1C[C@H](Cl)C(=N)Br	-164
CC[C@H]1O[C@@]1(C)[C@H](Cl)C(=N)Br	-173
CC[C@H]1O[C@]1(C)N/C(Br)=C/Cl	-128

Reactions of S=C/C=C1\COP1
S/C=C\C1=[PH]2OC12	-13
[O-]PC1=CC=[S+]C1	-94
S=C[C@H]1[C@H]2COP12	-17
SC=C=C1COP1	66

Reactions of C#CN1CS1.CC1NN1N1ON1O
C=C(ON1ON1N1NC1C)N1CS1	-144

Reactions of CC(N(C)N)N(C)O
C=NC(C)N(C)N.O	-92
C/N=C(/C)N(C)N.O	-108
C/N=C(\C)N(C)N.O	-132
C=CN(C)N.CNO	89
CCN(C)N.CN=O	106

Reactions of C=C1CC12CNS2
C1NSCC2=C1C2	-9
C=C1CC1=S.C=N	55